Computed reactions, easiest found (gas phase, no zero-point energy; products apart; closed-shell steps only; machine-learned potential, ±0.6 kcal/mol)

**C[C@@H](CO)[C@@](C)(N)ON**
  CC(=N)C(C)CO.NO   ΔE = 16.2 kcal/mol, Ea = 55.3 kcal/mol
  C/C(N)=C(/C)CO.NO   ΔE = 22.1 kcal/mol, Ea = 63.1 kcal/mol
  C=C(ON)C(C)CO.N   ΔE = 24.5 kcal/mol, Ea = 79.5 kcal/mol
  C=C(C)C(C)(N)ON.O   ΔE = 17.9 kcal/mol, Ea = 80.9 kcal/mol
  C=O.CCC(C)(N)ON   ΔE = 21.5 kcal/mol, Ea = 96.1 kcal/mol